Loss of propene, calculated barrier and reaction energy (gas phase, no zero-point energy; products apart; closed-shell steps only)

barrier, reaction energy in kcal/mol
C=CCC(N)C(=O)O → C=CC.N=CC(=O)O: 47.5 ± 0.6, 22.1 ± 0.6
C=CCNC(O)C(=O)O → C=CC.N=C(O)C(=O)O: 48.0 ± 0.7, 3.0 ± 0.6
C=CCOCC(C)(S)OC → C=CC.COC(C)(S)C=O: 51.6 ± 0.7, 3.8 ± 0.7
CC(C)N(C#N)CC=N → C=CC.N=C=NCC=N: 54.8 ± 0.6, 25.9 ± 0.6
CCCC(O)/C(C)=C/F → C/C(=C\O)CF.C=CC: 62.7 ± 0.6, 22.9 ± 0.6
C=C(O)P(C(C)C)N(C)C → C/C(O)=P\N(C)C.C=CC: 63.8 ± 0.7, 28.6 ± 0.7
COC(Br)=C=C(Cl)C(C)C → C=CC.COC(Br)C#CCl: 65.0 ± 0.7, 39.8 ± 0.7
CC(C)C(N)C(=O)O → C=CC.NC=C(O)O: 66.5 ± 0.6, 48.1 ± 0.6
CCC[Si](N)(C=O)CC → C=CC.CC[SiH](N)C=O: 72.0 ± 0.6, 32.0 ± 0.6
COC(NC(C)C)C(=O)O → C=CC.COC(N)C(=O)O: 78.9 ± 0.7, 19.8 ± 0.7
COC(C)(ON)C(=O)C(C)C → C=CC.COC(C)(C=O)ON: 83.6 ± 0.8, 31.3 ± 0.8
CCCCCC → C=CC.CCC: 95.0 ± 2.0, 22.8 ± 0.2